Easiest reactions found, calculated (gas phase, electronic energies; reactants and products apart; closed-shell steps only)

CSN/C(N)=C\O
* CS.N=C(N)C=O, Ea = 1.50 ± 0.09 eV, energy change -0.37 ± 0.02 eV
* C=S.N=C(N)CO, Ea = 1.53 ± 0.02 eV, energy change 0.22 ± 0.02 eV

---

C=C1N(C)C1(F)S
* C=C(NC)C(F)=S, Ea = 1.50 ± 0.02 eV, energy change -1.49 ± 0.02 eV
* C/N=C1\CC1(F)S, Ea = 1.62 ± 0.09 eV, energy change -0.05 ± 0.02 eV
* C/N=C(\C)C(F)=S, Ea = 1.74 ± 0.02 eV, energy change -1.22 ± 0.02 eV
* C=C1C(=S)N1C.F, Ea = 1.90 ± 0.02 eV, energy change 0.33 ± 0.02 eV
* C=CN(C)C(F)=S, Ea = 1.94 ± 0.02 eV, energy change -1.72 ± 0.02 eV
* C/N=C(/C)C(F)=S, Ea = 1.98 ± 0.09 eV, energy change -1.33 ± 0.02 eV
* C=CC(F)(S)N=C, Ea = 2.50 ± 0.02 eV, energy change -0.99 ± 0.02 eV

---

C=NC1=CC(=C)C1C
* C=C=C/C(=C/C)N=C, Ea = 1.71 ± 0.02 eV, energy change 0.26 ± 0.02 eV
* C=C=C/C(=C\C)N=C, Ea = 1.92 ± 0.02 eV, energy change 0.25 ± 0.02 eV

---

CC1CC(C)[BH-](P)[OH+]1
* C[C@H]1C[C@@H](C)B(P)O1.[H][H], Ea = 1.28 ± 0.02 eV, energy change -0.62 ± 0.02 eV
* C[C@@H](BO)C[C@H](C)P, Ea = 2.17 ± 0.03 eV, energy change -1.15 ± 0.03 eV
* CCCC(C)B(O)P, Ea = 2.30 ± 0.02 eV, energy change -1.62 ± 0.03 eV
* C/C=C\CC.OBP, Ea = 2.51 ± 0.02 eV, energy change -0.27 ± 0.03 eV
* B=P.CCCC(C)O, Ea = 2.59 ± 0.02 eV, energy change 1.74 ± 0.03 eV
* CCCC(C)[OH+][BH-]=P, Ea = 2.78 ± 0.02 eV, energy change 0.92 ± 0.02 eV
* C.CC1CC=[O+][BH-]1P, Ea = 3.43 ± 0.02 eV, energy change 0.51 ± 0.02 eV

---

CC/C=C(/NN)C(N)N
* CC/C=C(\C=N)NN.N, Ea = 2.56 ± 0.03 eV, energy change 0.43 ± 0.03 eV

---

CNNP(C)N.N=CNC#CO
* CNN(C(N)NC#CO)P(C)N, Ea = 1.77 ± 0.04 eV, energy change -0.55 ± 0.04 eV

---

N/C=C1/CC(=O)CC1Cl
* Cl.N=CC1=CCC(=O)C1, Ea = 0.65 ± 0.03 eV, energy change 0.56 ± 0.03 eV
* N=C[C@]12C[C@@]1(O)C[C@H]2Cl, Ea = 2.61 ± 0.03 eV, energy change 1.67 ± 0.03 eV
* C=C([O-])C/C(C=[NH2+])=C\Cl, Ea = 2.96 ± 0.09 eV, energy change 2.85 ± 0.09 eV
* N=C[C@H]1CC(=O)C[C@@H]1Cl, Ea = 2.99 ± 0.03 eV, energy change 0.01 ± 0.03 eV
* N/C=C1/C=C(O)CC1Cl, Ea = 3.23 ± 0.03 eV, energy change 0.27 ± 0.03 eV
* C/C(=C/N)C(Cl)C=C=O, Ea = 3.79 ± 0.03 eV, energy change 0.96 ± 0.03 eV

---

C[C@H](C(=O)C(=O)F)[C@@H]1CO1
* C/C(=C\CO)C(=O)C(=O)F, Ea = 2.47 ± 0.03 eV, energy change -0.54 ± 0.03 eV
* CC(CC=O)C(=O)C(=O)F, Ea = 2.64 ± 0.09 eV, energy change -1.07 ± 0.03 eV
* CC(=O)C(C)C(=O)C(=O)F, Ea = 2.70 ± 0.09 eV, energy change -1.27 ± 0.03 eV
* C/C(=C1\O[C@]1(O)F)[C@@H]1CO1, Ea = 2.85 ± 0.03 eV, energy change 1.76 ± 0.03 eV
* C/C(=C(\O)C(=O)F)C1CO1, Ea = 3.24 ± 0.03 eV, energy change 0.06 ± 0.03 eV